Easiest reactions found, calculated (electronic energies, gas phase; products apart, ions in contact; closed-shell steps only)

{
 "reactant": "C/C(O)=C/C(S)=N/O",
 "reactions_kj_mol": [
  {
   "product": "CC(=O)/C=C(/S)NO",
   "reaction_energy": 35,
   "barrier": 50,
   "error": 2,
   "type": "[1,5] hydrogen shift"
  },
  {
   "product": "C/C(O)=C/C1=NS1.O",
   "reaction_energy": 42,
   "barrier": 228,
   "error": 9,
   "type": "loss of water"
  }
 ]
}

---

{
 "reactant": "N[C@@]1(F)CC[C@@H]1F",
 "reactions_kj_mol": [
  {
   "product": "F.N=C1CCC1F",
   "reaction_energy": 67,
   "barrier": 198,
   "error": 2,
   "type": "loss of hydrogen fluoride"
  },
  {
   "product": "F.NC1=CCC1F",
   "reaction_energy": 79,
   "barrier": 223,
   "error": 2,
   "type": "loss of hydrogen fluoride"
  },
  {
   "product": "F.NC1(F)C=CC1",
   "reaction_energy": 78,
   "barrier": 289,
   "error": 2,
   "type": "loss of hydrogen fluoride"
  },
  {
   "product": "FC1=CCC1F.N",
   "reaction_energy": 120,
   "barrier": 338,
   "error": 2,
   "type": "loss of ammonia"
  },
  {
   "product": "CCC(F)C(=N)F",
   "reaction_energy": -39,
   "barrier": 377,
   "error": 2
  },
  {
   "product": "N=C(F)CCCF",
   "reaction_energy": -46,
   "barrier": 379,
   "error": 2
  }
 ]
}

---

{
 "reactant": "C=C([S-])CCO",
 "reactions_kj_mol": [
  {
   "product": "CC(=S)CC[O-]",
   "reaction_energy": 103,
   "barrier": 111,
   "error": 2,
   "type": "[1,5] hydrogen shift"
  },
  {
   "product": "C=CC(=C)[S-].O",
   "reaction_energy": 20,
   "barrier": 283,
   "error": 2,
   "type": "loss of water"
  }
 ]
}

---

{
 "reactant": "CON(C)[C]C1=CC1O",
 "reactions_kj_mol": [
  {
   "product": "CN=C=C=CC=O.CO",
   "reaction_energy": -242,
   "barrier": 31,
   "error": 3,
   "type": "loss of methanol"
  }
 ]
}

---

{
 "reactant": "CC1=C(S)CC(=O)CO1",
 "reactions_kj_mol": [
  {
   "product": "CC1=C([S-])CC(=[OH+])CO1",
   "reaction_energy": 165,
   "barrier": 167,
   "error": 3,
   "type": "[1,5] hydrogen shift"
  },
  {
   "product": "CC1=[O+]CC(=O)CC1[S-]",
   "reaction_energy": 170,
   "barrier": 187,
   "error": 3,
   "type": "[1,2] hydrogen shift"
  },
  {
   "product": "CC(=O)C1(S)CC(=O)C1",
   "reaction_energy": 10,
   "barrier": 216,
   "error": 9,
   "type": "[1,3] shift of a group"
  },
  {
   "product": "CC1OCC(=O)CC1=S",
   "reaction_energy": 3,
   "barrier": 253,
   "error": 3,
   "type": "[1,3] hydrogen shift"
  },
  {
   "product": "CC1=C(S)C=C(O)CO1",
   "reaction_energy": 29,
   "barrier": 290,
   "error": 3,
   "type": "[1,3] hydrogen shift"
  },
  {
   "product": "C=C1OC[C@@]2(O)C[C@@]12S",
   "reaction_energy": 90,
   "barrier": 327,
   "error": 3
  }
 ]
}

---

{
 "reactant": "C=C(C)PCBr",
 "reactions_kj_mol": [
  {
   "product": "CC1CP1CBr",
   "reaction_energy": -12,
   "barrier": 223,
   "error": 9
  },
  {
   "product": "C=C(C)CPBr",
   "reaction_energy": -74,
   "barrier": 225,
   "error": 2
  },
  {
   "product": "CC1(CBr)CP1",
   "reaction_energy": -16,
   "barrier": 284,
   "error": 9
  },
  {
   "product": "CC(C)=PCBr",
   "reaction_energy": -8,
   "barrier": 296,
   "error": 2,
   "type": "[1,3] hydrogen shift"
  }
 ]
}

---

{
 "reactant": "C#CC(C)(O)C(C)(C)N",
 "reactions_kj_mol": [
  {
   "product": "C=C=C(C)O.CC(C)=N",
   "reaction_energy": 64,
   "barrier": 204,
   "error": 3
  },
  {
   "product": "C=C(C)N.C=C=C(C)O",
   "reaction_energy": 81,
   "barrier": 244,
   "error": 3
  },
  {
   "product": "C=C1NC(C)(C)C1(C)O",
   "reaction_energy": -53,
   "barrier": 296,
   "error": 3
  },
  {
   "product": "C#CC(C)(O)C(=C)C.N",
   "reaction_energy": 80,
   "barrier": 301,
   "error": 3,
   "type": "loss of ammonia"
  },
  {
   "product": "C=C1OC1(C)C(C)(C)N",
   "reaction_energy": 2,
   "barrier": 319,
   "error": 3
  },
  {
   "product": "C#C.CC(=O)C(C)(C)N",
   "reaction_energy": 55,
   "barrier": 330,
   "error": 3,
   "type": "loss of acetylene"
  }
 ]
}

---

{
 "reactant": "C=CN(N)CC(=S)Cl",
 "reactions_kj_mol": [
  {
   "product": "C=C(Cl)SC/C=N/N",
   "reaction_energy": -23,
   "barrier": 109,
   "error": 2,
   "type": "[3,3] sigmatropic shift"
  },
  {
   "product": "C=C(Cl)SC/C=N\\N",
   "reaction_energy": -28,
   "barrier": 140,
   "error": 2,
   "type": "[3,3] sigmatropic shift"
  },
  {
   "product": "C=CN([NH-])CC(=[SH+])Cl",
   "reaction_energy": 169,
   "barrier": 175,
   "error": 9,
   "type": "[1,5] hydrogen shift"
  },
  {
   "product": "C=CN(N)C=C=S.Cl",
   "reaction_energy": 107,
   "barrier": 200,
   "error": 2,
   "type": "loss of hydrogen chloride"
  },
  {
   "product": "C=CN(N)/C=C(/S)Cl",
   "reaction_energy": 36,
   "barrier": 244,
   "error": 2,
   "type": "[1,3] hydrogen shift"
  }
 ]
}

---

{
 "reactant": "C=C(O)[C@@H](Cl)[C@@H](C)C(C)C",
 "reactions_kj_mol": [
  {
   "product": "C/C(O)=C/Cl.C=CC(C)C",
   "reaction_energy": 90,
   "barrier": 242,
   "error": 3
  },
  {
   "product": "C=C(O)/C=C(\\C)C(C)C.Cl",
   "reaction_energy": 65,
   "barrier": 250,
   "error": 3,
   "type": "loss of hydrogen chloride"
  },
  {
   "product": "CC(=O)[C@@H](Cl)[C@@H](C)C(C)C",
   "reaction_energy": -42,
   "barrier": 252,
   "error": 3,
   "type": "[1,3] hydrogen shift"
  },
  {
   "product": "C/C(O)=C\\Cl.C=CC(C)C",
   "reaction_energy": 108,
   "barrier": 267,
   "error": 3
  },
  {
   "product": "C#C[C@@H](Cl)[C@@H](C)C(C)C.O",
   "reaction_energy": 136,
   "barrier": 356,
   "error": 3,
   "type": "loss of water"
  }
 ]
}

---

{
 "reactant": "Cl/C=N\\C#CNC1CN1",
 "reactions_kj_mol": [
  {
   "product": "C1=NC1.N=C=C/N=C\\Cl",
   "reaction_energy": 62,
   "barrier": 186,
   "error": 3
  },
  {
   "product": "N=C=C(CC=N)/N=C\\Cl",
   "reaction_energy": -130,
   "barrier": 217,
   "error": 3
  },
  {
   "product": "NC/C=N/C#C/N=C\\Cl",
   "reaction_energy": -59,
   "barrier": 223,
   "error": 9
  },
  {
   "product": "Cl/C=N\\[C@@H]1[C]N[C@H]2N[C@H]21",
   "reaction_energy": -14,
   "barrier": 241,
   "error": 3
  },
  {
   "product": "C1=NC1.NC#C/N=C\\Cl",
   "reaction_energy": 136,
   "barrier": 291,
   "error": 3
  },
  {
   "product": "Cl/C=N\\[C]/C=N\\C1CN1",
   "reaction_energy": 47,
   "barrier": 296,
   "error": 3,
   "type": "[1,2] hydrogen shift"
  },
  {
   "product": "C1=CN1.N=C=C/N=C\\Cl",
   "reaction_energy": 202,
   "barrier": 296,
   "error": 3
  }
 ]
}

---

{
 "reactant": "C1NN2CC1ONO2",
 "reactions_kj_mol": [
  {
   "product": "O=NOC1CNNC1",
   "reaction_energy": -152,
   "barrier": 48,
   "error": 9
  },
  {
   "product": "[O-][NH2+]OC1CN=NC1",
   "reaction_energy": -57,
   "barrier": 70,
   "error": 2
  },
  {
   "product": "C1NN[C@@H]2ONO[C@H]12",
   "reaction_energy": -124,
   "barrier": 246,
   "error": 3
  }
 ]
}

---

{
 "reactant": "CC1=C(O)C(N)/C1=N\\C#N",
 "reactions_kj_mol": [
  {
   "product": "CC(=C=NC#N)/C(O)=C/N",
   "reaction_energy": 66,
   "barrier": 140,
   "error": 3,
   "type": "ring opening"
  },
  {
   "product": "CC(=C=NC#N)/C(O)=C\\N",
   "reaction_energy": 90,
   "barrier": 202,
   "error": 3,
   "type": "ring opening"
  },
  {
   "product": "CC(=C\\O)/C(C=N)=N/C#N",
   "reaction_energy": 3,
   "barrier": 249,
   "error": 3
  },
  {
   "product": "CC1=C(O)C(N)=C1N=C=N",
   "reaction_energy": 209,
   "barrier": 330,
   "error": 9,
   "type": "[1,5] hydrogen shift"
  }
 ]
}